Isomers, calculated energies in kcal/mol (gas phase, electronic energies; best shapes found; machine-learned potential, ±2 kcal/mol)

C=C1CCOSN1S#N < S=[N+]=C1CCON([S-])C1 < C=C(CC[N+](=O)[S-])N=S < C=C1CCON([S-])[S+]=N1 < C=C(CCON=S)N=S
0, 21, 23, 28, 34